Easiest calculated reactions found for CCCCl, by partner (gas phase, electronic energies; relative to the pair in contact; products in contact; machine-learned potential, ±0.4 kcal/mol)

methoxide: CCCOC.[Cl-], barrier 3.4 kcal/mol, ΔE -43.5 kcal/mol
fluoride: CCCF.[Cl-], barrier 7.6 kcal/mol, ΔE -25.0 kcal/mol
methanethiolate: CCCSC.[Cl-], barrier 8.8 kcal/mol, ΔE -29.1 kcal/mol
cyanomethanide: CCCCC#N.[Cl-], barrier 10.9 kcal/mol, ΔE -50.8 kcal/mol
cyanide: CCCC#N.[Cl-], barrier 13.7 kcal/mol, ΔE -37.7 kcal/mol
borohydride: B.CCC.[Cl-], barrier 18.4 kcal/mol, ΔE -10.8 kcal/mol